Loss of isocyanic acid: 5 computed examples (gas phase, electronic energies; products apart; closed-shell steps only; from a machine-learned potential, ±0.7 kcal/mol)

(reaction energy; kcal/mol)
CC1(C(=O)Cl)OC=NO1 | CC(=O)C(=O)Cl.N=C=O | -34.9
NC(=O)N=C=NC1=CCC1 | N=C=NC1=CCC1.N=C=O | +17.0
NC(=O)N=C=NC1=CCC1 | N#CNC1=CCC1.N=C=O | +14.0
CC(C)C(=N)O | CCC.N=C=O | +5.5
O=C=NC1(O)CON1 | N=C=O.O=C1CON1 | +0.8